Computed barriers and reaction energies (gas phase, electronic energies; reactants and products apart; closed-shell steps only; from a machine-learned potential, ±0.8 kcal/mol)

F[B-:3](F)(F)[O:1]/C=C\C=[SH+:2]>>C(/C=C\[OH:1])=[S:2].F[B:3](F)F
broken O1–B3, S2–H4; formed O1–H4
Ea = 9 kcal/mol, ΔE 11 kcal/mol

F[B-:2](F)(O/[CH:1]=C\C=[SH+])[F:3]>>F[B:2](F)O[CH:1](/C=C\S)[F:3]
broken B2–F3; formed C1–F3
Ea = 32 kcal/mol, ΔE 14 kcal/mol

F[B-:4](F)(O/[CH:3]=[CH:2]\[CH:1]=[SH+])[F:5]>>F[B:4](F)O[C@@H:3]1[C@H:1](S)[C@@H:2]1[F:5]
broken B4–F5; formed C1–C3, C2–F5
Ea = 73 kcal/mol, ΔE 35 kcal/mol

CCc1ccc[c:1]([N+:2]([O-])=[O:3])c1>>CCc1ccc[c:1]([O:3][N:2]=O)c1
broken C1–N2; formed C1–O3
Ea = 65 kcal/mol, ΔE 2 kcal/mol

CCc1cccc([N+](=O)[O-:2])[cH:1]1>>CCC1=CC=CC2=[N+]([O-])[O:2][CH:1]12
formed C1–O2
Ea = 65 kcal/mol, ΔE 55 kcal/mol

CCc1cc[cH:1]c([N+](=O)[O-:2])c1>>CCC1=CC2=[N+]([O-])[O:2][CH:1]2C=C1
formed C1–O2
Ea = 66 kcal/mol, ΔE 56 kcal/mol

CCc1ccc[c:2]([N+:3](=O)[O-:4])[cH:1]1>>CCc1ccc[c:2]#[c:1]1.O=[N:3][OH:4]
broken C1–H5, C2–N3; formed O4–H5
Ea = 82 kcal/mol, ΔE 79 kcal/mol

C/[CH:1]=[CH:2]/C#CO.CC(S)/[CH:3]=N\[OH:4]>>C[C@@H](S)[C@@H:3](N=[O:4])[C@@H:2](C#CO)[CH2:1]C
broken O4–H5; formed C1–H5, C2–C3
Ea = 46 kcal/mol, ΔE -5 kcal/mol

C/[CH:1]=[CH:2]/C#CO.CC(S)/C=N\[OH:3]>>C[C@@H](S)/C=N\[O:3][C@H:2](C#CO)[CH2:1]C
broken O3–H4; formed C1–H4, C2–O3
Ea = 57 kcal/mol, ΔE -13 kcal/mol